Computed activation energies (gas phase, electronic energies; relative to separate molecules; closed-shell steps only; machine-learned potential)

Reactions of N[C@@H]1CC[C@H](Cl)S1

| product | barrier (kcal/mol) |
|---|---|
| N=CCCC(S)Cl | 45.8 ± 0.5 |
| CCC(Cl)SC=N | 106.7 ± 0.5 |


Reactions of F/C(S)=C1\CN1.O=C1C/C1=C/F

| product | barrier (kcal/mol) |
|---|---|
| O[C@@]1([C@@](F)(S)C2=NC2)C/C1=C/F | 11.2 ± 0.8 |
| O[C@@]1([C@]2(C(F)=S)CN2)C/C1=C/F | 14.0 ± 0.8 |
| O=C1C[C@@H]1[C@H](F)[C@@]1(C(F)=S)CN1 | 15.3 ± 0.9 |
| F[C@@H]1C2=C(C2)O[C@@]2(CN2)[C@]1(F)S | 27.6 ± 0.9 |


Reactions of BP1CC1=O.OCC#CCl

| product | barrier (kcal/mol) |
|---|---|
| BP1CC(=O)C(Cl)=C1CO | 11.9 ± 0.7 |
| BP1CC1(O)OCC#CCl | 34.3 ± 0.7 |


Reactions of C#CC#CCBr.C/C(=C/N)CP

| product | barrier (kcal/mol) |
|---|---|
| C/C(=C/NC=C=C=CCBr)CP | 41.7 ± 0.9 |
| C=C=C=C(CBr)N/C=C(/C)CP | 42.8 ± 0.9 |


Reactions of C[C@@H]1NNO[C@]1(C)N=O

| product | barrier (kcal/mol) |
|---|---|
| CC(=O)N1ONNC1C | 14.1 ± 2.1 |
| C/C=N/NO/C(C)=N\O | 34.8 ± 0.6 |


Reactions of CC(=O)[C@@H](O)C[C@H](C)S

| product | barrier (kcal/mol) |
|---|---|
| C[C@H]1C[C@H](O)[C@](C)(O)S1 | 38.7 ± 0.6 |
| CC(=O)/C=C/C(C)S.O | 69.7 ± 0.6 |
| C/C=C\C(O)C(C)=O.S | 70.6 ± 0.6 |
| C/C(O)=C(\O)CC(C)S | 73.0 ± 0.6 |
| CC(S)CC=O.CC=O | 103.4 ± 0.6 |


Reactions of CCO[C@@H](C)C[C@@H](C)O

| product | barrier (kcal/mol) |
|---|---|
| C=CCC(C)O.CCO | 67.6 ± 0.4 |
| C/C=C\C(C)O.CCO | 72.5 ± 0.4 |
| C=C.C[C@H](O)C[C@@H](C)O | 72.7 ± 0.4 |
| CC=O.CCOC(C)C | 93.4 ± 0.4 |


Reactions of C=NC(N)(S)/C(=C/C)OC

| product | barrier (kcal/mol) |
|---|---|
| C=[NH+]C(N)([S-])/C(=C/C)OC | 28.0 ± 0.7 |
| C=NC(=N)/C(=C/C)OC.S | 42.0 ± 0.7 |
| C=N[C@@]1(N)S[C@]1(CC)OC | 44.8 ± 0.7 |
| C=C[C@@]1(OC)N(C)[C@]1(N)S | 67.9 ± 0.7 |


Reactions of CCC(CC)C(=O)OC(C)=O

| product | barrier (kcal/mol) |
|---|---|
| C=C=O.CCC(CC)C(=O)O | 39.5 ± 0.4 |
| CC(=O)O.CCC(=C=O)CC | 43.3 ± 0.4 |
| C=C(O)OC(=O)C(CC)CC | 75.2 ± 0.5 |


Reactions of CC(N)(O)C#CS

| product | barrier (kcal/mol) |
|---|---|
| CC(=O)C#CS.N | 40.4 ± 0.5 |
| CC(N)(O)C=C=S | 46.1 ± 0.5 |
| CC(=N)C#CS.O | 51.6 ± 0.5 |
| C.N=C(O)C#CS | 98.1 ± 0.5 |


Reactions of CCC(N)(ON)SC#N

| product | barrier (kcal/mol) |
|---|---|
| CCC(=N)SC#N.NO | 55.1 ± 0.6 |
| CCC1(N)ONC(=N)S1 | 60.7 ± 0.6 |


Reactions of O=C1NC1(F)CO

| product | barrier (kcal/mol) |
|---|---|
| N=C(F)CO.[C-]#[O+] | 26.6 ± 0.5 |
| N=C1OC1(F)CO | 32.0 ± 0.6 |
| O=[C-]/[NH+]=C(\F)CO | 39.9 ± 2.1 |
| N=C(O)/C(F)=C/O | 49.4 ± 0.5 |
| F.O=C1N=C1CO | 58.0 ± 0.5 |
| F.O=C1N/C1=C\O | 65.3 ± 0.5 |
| O=C/N=C(\F)CO | 69.1 ± 2.1 |
| OCC1(F)N=C1O | 72.9 ± 0.5 |